Lowest calculated barriers found (electronic energies, gas phase; relative to separate molecules)

From C/C=C(/N)N=O.C1SC2=C1ON2

| product | reaction energy (kJ/mol) | barrier (kJ/mol) | kind |
|---|---|---|---|
| C[C@H](/C(N)=N/[O-])[C@@]12CSC1=[NH+]O2 | -108 ± 9 | 20 ± 4 | addition |